Computed activation energies (gas phase, no zero-point energy; relative to separate molecules; from a machine-learned potential)

N[C:1](C(=O)F)=[S:2].OC/[CH:4]=C(\F)[NH2:3]>>N[C@@:1](C(=O)F)([SH:2])[C@H:4](CO)C(F)=[NH:3]
broken N3–H5; formed C1–C4, S2–H5
barrier 65 ± 4 kJ/mol

N[C:1](C(=O)F)=[S:2].OC/[CH:4]=C(\F)[NH2:3]>>N[C@@:1](C(=O)F)([SH:2])[C@@H:4](CO)C(F)=[NH:3]
broken N3–H5; formed C1–C4, S2–H5
barrier 66 ± 4 kJ/mol

N/[C:3](F)=[CH:4]/CO.O=C(F)C([NH2:1])=[S:2]>>N[C:3](F)([S:2]C(C(=O)F)=[NH:1])[CH2:4]CO
broken N1–H5; formed S2–C3, H5–C4
barrier 111 ± 4 kJ/mol

N/[C:3](F)=[CH:4]/CO.O=C(F)C([NH2:1])=[S:2]>>N[C@@H:3](F)[C@H:4](CO)[S:2]C(C(=O)F)=[NH:1]
broken N1–H5; formed S2–C4, H5–C3
barrier 150 ± 9 kJ/mol

NC(=S)[C:1](F)=[O:2].OC/[CH:4]=C(\F)[NH2:3]>>NC(=S)[C@H:1](F)[O:2][C@@H:4](CO)C(F)=[NH:3]
broken N3–H5; formed C1–H5, O2–C4
barrier 207 ± 4 kJ/mol